Isomers by computed energy, kJ/mol (gas phase, no zero-point energy; best shapes found; from a machine-learned potential, ±3 kJ/mol)

isomer,energy
C=C(N)[C@@]1(N)OC[C@@H](C)[C@H]1C,0
C[C@H]1C(=N)[C@@H](N)COC[C@H]1C,19
C=C(N)C(=N)[C@H](C)[C@H](C)CO,30

isomer,energy
CC(=N)C(F)=C=CCN,0
C/C(N)=C(\F)C#CCN,1
C=C([NH3+])C(F)=C=[C-]CN,243